Calculated reactions (gas phase, electronic energies; relative to separate molecules; closed-shell steps only; ±0.6 kcal/mol)

# C#C/C=C\N(C)C.[CH2-][S+](C)C
→ CN(C)/C=C\[C-]=C/C[S+](C)C: activation energy 21 kcal/mol
# N#CSNCl.NC1(C=S)CO1
→ N=C(NC1(C=S)CO1)SNCl: activation energy 45 kcal/mol
# CC(C)[C@@](C)(O)[C@@H](C)N
→ C.CC(C)C(=O)C(C)N: activation energy 86 kcal/mol
→ CC(=O)C(C)C.CCN: activation energy 88 kcal/mol
→ CC(C)C(C)O.CC=N: activation energy 102 kcal/mol